Computed reactant, transition state and product (gas phase, no zero-point energy; machine-learned potential, ±0.7 kcal/mol)

C[C@]1(F)C[SiH2][C@](C)(N)S1 → C=C(N)[SiH2]CC(C)(F)S

21
reactant, positions in Å
C -1.0 2.6 0.3
C -1.0 1.1 0.3
F -2.4 0.8 0.5
C -0.2 0.5 1.5
Si 1.3 -0.3 0.8
C 0.5 -1.0 -0.8
C -0.3 -2.2 -0.6
N 1.5 -1.3 -1.8
S -0.5 0.5 -1.3
H -1.4 3.0 1.2
H 0.1 3.0 0.2
H -1.5 3.0 -0.6
H -0.1 1.3 2.2
H -0.8 -0.3 1.9
H 1.9 -1.3 1.7
H 2.4 0.7 0.4
H -1.1 -2.0 0.2
H 0.3 -3.0 -0.2
H -0.8 -2.5 -1.5
H 1.1 -1.6 -2.7
H 2.1 -0.5 -2.1

21
transition state, 43 kcal/mol above the reactant
C -0.9 2.5 0.3
C -1.4 1.1 0.4
F -2.6 1.2 1.1
C -0.5 0.3 1.4
Si 1.2 -0.1 0.8
C 1.1 -1.3 -0.7
C -0.0 -2.3 -0.7
N 1.8 -1.1 -1.8
S -1.6 0.4 -1.2
H -0.8 3.0 1.3
H 0.1 2.6 -0.2
H -1.6 3.1 -0.3
H -0.4 0.8 2.3
H -1.0 -0.6 1.6
H 2.0 -0.8 1.8
H 2.0 1.0 0.3
H -0.9 -1.4 -0.8
H -0.2 -2.7 0.3
H -0.1 -3.0 -1.5
H 1.6 -1.7 -2.6
H 2.3 -0.3 -1.9

21
product, 13 kcal/mol relative to the reactant
C -0.8 2.7 0.6
C -1.3 1.3 0.5
F -2.6 1.3 1.0
C -0.5 0.3 1.2
Si 1.2 -0.2 0.5
C 1.0 -1.6 -0.7
C 0.4 -2.7 -0.4
N 1.7 -1.4 -1.9
S -1.4 0.9 -1.3
H -0.8 3.0 1.6
H 0.2 2.8 0.2
H -1.4 3.4 0.0
H -0.4 0.6 2.3
H -1.1 -0.7 1.3
H 2.1 -0.6 1.6
H 1.8 1.0 -0.2
H -1.6 -0.5 -1.1
H -0.0 -2.8 0.6
H 0.3 -3.5 -1.1
H 1.5 -2.1 -2.7
H 1.7 -0.5 -2.3

Changing bonds at start, saddle and product (Å; atoms numbered as listed): C6–S9 1.87, 3.18, 3.51; C7–H17 1.09, 1.22, 3.10; S9–H17 2.96, 1.95, 1.34


C#CCCNC(=O)C(N)C=C → C#CCCN=C=O.C/C=C\N

23
reactant, positions in Å
N -2.0 -0.5 1.9
C -0.5 -0.6 2.0
C 0.0 0.5 1.0
O -0.2 1.6 1.1
N 0.8 -0.0 -0.0
C 1.2 0.8 -1.1
C 0.0 -1.9 1.9
C -0.6 -3.0 1.4
C 0.1 1.2 -2.1
C 0.6 2.1 -3.1
C 1.0 2.8 -4.0
H -2.3 0.4 1.9
H -2.4 -1.0 2.6
H -0.2 -0.2 3.0
H 0.8 -1.0 -0.1
H 2.0 0.4 -1.6
H 1.6 1.8 -0.6
H 1.1 -2.1 2.2
H -1.7 -2.9 1.1
H -0.2 -4.0 1.3
H -0.3 0.3 -2.5
H -0.7 1.7 -1.5
H 1.4 3.4 -4.8

23
transition state, 58 kcal/mol above the reactant
N -2.0 -0.6 1.6
C -0.7 -0.6 2.2
C 0.2 0.6 1.0
O 0.1 1.7 1.5
N 0.7 -0.1 0.0
C 1.1 0.6 -1.2
C 0.1 -1.7 2.1
C 0.1 -2.5 1.0
C -0.1 1.3 -1.9
C 0.3 2.0 -3.1
C 0.7 2.5 -4.1
H -2.3 0.4 1.6
H -2.6 -1.1 2.2
H -0.5 0.0 3.1
H 0.5 -1.6 0.3
H 1.6 -0.1 -1.8
H 1.8 1.4 -0.9
H 1.0 -1.8 2.7
H -0.9 -2.7 0.5
H 0.7 -3.4 0.9
H -0.8 0.5 -2.1
H -0.6 2.0 -1.2
H 1.1 3.0 -4.9

23
product, 9 kcal/mol relative to the reactant
N -2.3 -0.2 0.3
C -1.4 -0.7 1.3
C 1.1 1.4 2.3
O 0.3 1.4 3.2
N 1.9 1.4 1.4
C 2.0 1.2 -0.0
C -0.6 -1.8 1.0
C -0.7 -2.6 -0.3
C 0.7 1.5 -0.7
C 0.7 1.4 -2.1
C 0.8 1.3 -3.3
H -3.1 0.3 0.8
H -2.6 -0.8 -0.4
H -1.3 -0.2 2.2
H -0.5 -1.9 -1.2
H 2.3 0.2 -0.2
H 2.8 1.8 -0.4
H 0.1 -2.1 1.8
H -1.7 -3.0 -0.4
H 0.0 -3.4 -0.3
H -0.1 0.9 -0.3
H 0.4 2.6 -0.4
H 0.8 1.2 -4.4

Bond lengths, start to saddle to product (Å; atoms in order): C2–C3 1.53, 1.90, 3.43; N5–H15 1.01, 1.51, 4.84; C8–H15 2.87, 1.25, 1.09